Calculated reactions, lowest barriers found (electronic energies, gas phase; products apart; closed-shell steps only)

Reactions of [BH3-]C(C#[O+])CF
→ BC(C=O)CF: barrier 34 ± 2 kJ/mol   energy change -66 ± 2 kJ/mol  ([1,3] hydrogen shift)

Reactions of O=C1[SiH2]OC2=C(Br)SC12Cl
→ O=C1[SiH2]OC(C(=S)Br)=C1Cl: barrier 111 ± 9 kJ/mol   energy change -73 ± 3 kJ/mol  (ring opening)
→ O=C1[SiH2]OC2=C(Cl)SC12Br: barrier 199 ± 3 kJ/mol   energy change -7 ± 3 kJ/mol  ([1,3] shift of a group)
→ O=C1[SiH2]OC2=C1SC2(Cl)Br: barrier 221 ± 9 kJ/mol   energy change -17 ± 3 kJ/mol  ([1,3] shift of a group)
→ [O-]C1=[SiH]OC23C(Br)[S+]2C13Cl: barrier 247 ± 9 kJ/mol   energy change 125 ± 3 kJ/mol
→ OC1=[SiH]OC2=C(Br)SC12Cl: barrier 307 ± 3 kJ/mol   energy change 131 ± 3 kJ/mol  ([1,3] hydrogen shift)

Reactions of NC[C@@H](O)[C@@H](N)F
→ F.N=CC(O)CN: barrier 137 ± 2 kJ/mol   energy change 72 ± 2 kJ/mol  (loss of hydrogen fluoride)
→ F.N/C=C(/O)CN: barrier 228 ± 2 kJ/mol   energy change 89 ± 2 kJ/mol  (loss of hydrogen fluoride)
→ N/C=C/C(N)F.O: barrier 340 ± 2 kJ/mol   energy change 54 ± 2 kJ/mol  (loss of water)
→ NC/C=C(\N)F.O: barrier 362 ± 2 kJ/mol   energy change 85 ± 2 kJ/mol  (loss of water)
→ CN.NC(F)C=O: barrier 412 ± 2 kJ/mol   energy change 104 ± 2 kJ/mol  (loss of methylamine)

Reactions of CC(=O)/C=C/C(C)=[O+]\C(C)(C)C
→ CC(O)=C=C/C(C)=[O+]\C(C)(C)C: barrier 278 ± 2 kJ/mol   energy change 79 ± 2 kJ/mol  ([1,3] hydrogen shift)

Reactions of CC#CC(CC)(CCl)NC
→ C=N.CC=C=C(CC)CCl: barrier 213 ± 3 kJ/mol   energy change 72 ± 3 kJ/mol
→ C=C.CC=C=C(CCl)NC: barrier 259 ± 3 kJ/mol   energy change 102 ± 3 kJ/mol  (loss of ethylene)
→ C#CC.CC/C(CCl)=N\C: barrier 290 ± 3 kJ/mol   energy change 82 ± 3 kJ/mol
→ CC#C/C(CC)=N/C.CCl: barrier 359 ± 9 kJ/mol   energy change 75 ± 3 kJ/mol  (loss of chloromethane)

Reactions of C/C(=C(/O)C(=O)O)C(C)F
→ C[C@@H](F)[C@@H](C)C(=O)C(=O)O: barrier 215 ± 3 kJ/mol   energy change -14 ± 3 kJ/mol
→ C[C@@H](F)[C@@]1(C)OC(O)=C1O: barrier 287 ± 3 kJ/mol   energy change 192 ± 3 kJ/mol  (ring closure (ring of 4))
→ C.C/C(=C\F)C(=O)C(=O)O: barrier 297 ± 3 kJ/mol   energy change 79 ± 3 kJ/mol  (loss of methane)
→ C=C(C(O)=C=O)C(C)F.O: barrier 319 ± 3 kJ/mol   energy change 207 ± 3 kJ/mol  (loss of water)
→ C/C(F)=C(/C)C(O)=C(O)O: barrier 407 ± 3 kJ/mol   energy change 111 ± 3 kJ/mol  ([1,5] hydrogen shift)